Calculated reactions, lowest barriers found (gas phase, no zero-point energy; products apart; closed-shell steps only)

reaction, barrier, reaction energy (kJ/mol)
CC(C)(C=C1CC1)CCS >> CC1(C)CCSC1C1CC1  192 ± 9  -131 ± 3
CC(C)(C=C1CC1)CCS >> C=CC(C)(C)C=C1CC1.S  306 ± 3  86 ± 3
CC(C)(C=C1CC1)CCS >> C=C/C=C\C(C)(C)CCS  316 ± 3  -66 ± 3
CC(C)(C=C1CC1)CCS >> CC=C=CC(C)(C)CCS  419 ± 3  -34 ± 3
CNCC1=C(Cl)C1=N >> C=[NH+]CC1=C([NH-])C1Cl  169 ± 2  152 ± 2
CNCC1=C(Cl)C1=N >> ClC1C2=C1NCNC2  199 ± 2  -25 ± 2
CNCC1=C(Cl)C1=N >> CNC/C(C#N)=C\Cl  233 ± 2  -191 ± 2
CNCC1=C(Cl)C1=N >> CN/C=C1C(N)=C\1Cl  280 ± 3  28 ± 2
CNCC1=C(Cl)C1=N >> CN1C[C@]12C(=N)[C@H]2Cl  320 ± 2  41 ± 2
C=C(C)[C@H]1O/C1=N/[C@@H](C)F >> C=C(C)CC(=O)/N=C(/C)F  133 ± 3  -148 ± 3
C=C(C)[C@H]1O/C1=N/[C@@H](C)F >> C=C(C)CC(=O)/N=C(\C)F  141 ± 3  -152 ± 3
[BH3-][O+](C)CC(=O)OC >> BOCC(=O)OC.C  270 ± 2  -153 ± 2
[BH3-][O+](C)CC(=O)OC >> BOC.COC(C)=O  282 ± 3  -153 ± 2